Addition, calculated barrier and reaction energy (gas phase, electronic energies; relative to separate molecules; closed-shell steps only; machine-learned potential, ±0.8 kcal/mol)

barrier, reaction energy in kcal/mol
NC(=S)C=O.O=C1NC(O)S1 | N[C@](S)(C=O)OC1=N[C@H](O)S1 | 32.0 | 25.6
C=NC(O)(O)Cl.NSC1=CC1 | C=N[C@](O)(Cl)O[C@H]1C[C@@H]1SN | 46.8 | -37.0
CC(=O)Cl.NC(=O)C1=CS1 | C=C(Cl)OC1(C(N)=O)CS1 | 28.9 | -24.9
C=C(F)C(C)Cl.SC1=COPC1 | C[C@H](Cl)[C@@](C)(F)P1CC(S)=CO1 | 34.5 | -29.4
C/C=C/NN.N#CC1SCS1 | CC(CNN)N=C=C1SCS1 | 43.8 | 7.2
C=C(O)CCC.CSOC=C=O | C=C(CCC)OC(=O)COSC | 34.0 | -40.2